Calculated relative energies of isomers, kcal/mol (gas phase, no zero-point energy; best shapes found; ±0.7 kcal/mol)

| isomer | energy |
|---|---|
| CO[C@]12CC[C@](C)(O)N1C2 | 0.0 |
| COC1=CCC(C)(NO)C1 | 23.2 |
| COC1=CC(C)(NO)CC1 | 23.6 |
| C=C1CCC(NO)(OC)C1 | 27.7 |
| CO[C@@]12CC[C@@](C)(C1)N2O | 28.5 |
| C=C(C)CC/C(=N/O)OC | 28.9 |
| COC12CCC(C)(C1)[NH+]2[O-] | 43.6 |

| isomer | energy |
|---|---|
| C[C@@H]1CC(C)(C)[C@@](C)(CS)O1 | 0.0 |
| CC(C)(C)C1(C)CSCCO1 | 3.0 |
| C=COC(C)(CS)C(C)(C)C | 23.7 |

| isomer | energy |
|---|---|
| C=C1[C@@H](F)CC=N[C@@H]1CBr | 0.0 |
| C=C1[C-](CBr)[NH+]=CCC1F | 17.6 |
| C=CN1C/C(=C/F)C1CBr | 32.8 |
| C=C1[C@@H](F)C[C]N[C@@H]1CBr | 35.7 |

| isomer | energy |
|---|---|
| C=C1ONC(C)B1N | 0.0 |
| C=CB(N)C(=C)ON | 11.0 |
| C[C@@H]1B(N)[C@@]2(C)ON12 | 17.4 |
| C=C(B=N)ONCC | 29.5 |

| isomer | energy |
|---|---|
| CC(C)C(C)(C)C(=N)F | 0.0 |
| CC(C)C(C)CC(=N)F | 1.5 |
| C[C@@H]1C[C@](N)(F)C1(C)C | 5.6 |
| C=C(C)C(C)C[C-]([NH3+])F | 73.5 |

| isomer | energy |
|---|---|
| C=C(Cl)c1ncc[nH]1 | 0.0 |
| CC(Cl)=C1N=CC=N1 | 12.1 |
| C=C(Cl)C1=NCC=N1 | 17.7 |